Lowest calculated barriers found (electronic energies, gas phase; reactants and products apart; machine-learned potential)

product, reaction energy, barrier (kcal/mol)

From CC1=C(P)C1C.O=C1S[C@@H]2C[C@H]12
CC1=C([PH2]2SC3CC3C2=O)C1C	2.9 ± 0.8	20.8 ± 0.8
CC1=C(PS[C@@H]2C[C@@H]2C=O)[C@@H]1C	-26.1 ± 0.8	54.1 ± 0.9
CC1=C(P[C@]2(O)S[C@@H]3C[C@@H]32)[C@@H]1C	-5.1 ± 0.8	57.6 ± 2.2  (addition)
CC1=C(PO[C@H]2S[C@@H]3C[C@@H]32)[C@@H]1C	-11.3 ± 0.8	62.3 ± 0.9  (addition)
From CC1(C)COOC=C1S
C=O.CC(C)=C(S)C=O	-37.1 ± 0.6	10.8 ± 0.6  (retro-[4+2] cycloaddition)
From CNN=C=C=S.PC1=NCC1
CN/N=C/C(=S)PC1=NCC1	-47.0 ± 0.8	19.2 ± 2.1  (addition)